Easiest reactions found, calculated (gas phase, no zero-point energy; relative to separate molecules; products apart, ions in contact; closed-shell steps only)

Reactions of CC/N=C(\N)S.c1cc[nH]c1

| product | reaction energy (kJ/mol) | barrier (kJ/mol) | kind |
|---|---|---|---|
| CC/N=C(\N)SC1C=CCN1 | +15 ± 3 | 123 ± 3 | addition |
| CC/N=C(/S)NC1C=CNC1 | +36 ± 3 | 247 ± 3 | addition |

* * *

Reactions of NC1(SF)CO1

| product | reaction energy (kJ/mol) | barrier (kJ/mol) | kind |
|---|---|---|---|
| N[C-]1CO[S+]1F | -40 ± 2 | 40 ± 2 | [1,2] shift of a group |
| N=C(CO)SF | -72 ± 2 | 117 ± 2 |  |

* * *

Reactions of CCC(=O)ON.N#COC1OS1

| product | reaction energy (kJ/mol) | barrier (kJ/mol) | kind |
|---|---|---|---|
| C/C=C(\ON)OC(=N)OC1OS1 | +9 ± 4 | 168 ± 4 | addition |

* * *

Reactions of CCNONC.CP(Cl)NS

| product | reaction energy (kJ/mol) | barrier (kJ/mol) | kind |
|---|---|---|---|
| CC[NH+]=O.CN.CP(Cl)N[S-] | -5 ± 9 | 108 ± 9 | loss of methylamine |

* * *

Reactions of CS/C(O)=N\C1CCCO1

| product | reaction energy (kJ/mol) | barrier (kJ/mol) | kind |
|---|---|---|---|
| CSC(=O)NC1CCCO1 | -70 ± 3 | 129 ± 3 | [1,3] hydrogen shift |
| C.OC(=S)/N=C1\CCCO1 | -5 ± 3 | 281 ± 3 | loss of methane |
| CSC(O)/N=C/CCC=O | +53 ± 3 | 326 ± 3 |  |
| C=CCC(O)/N=C(/O)SC | +40 ± 3 | 355 ± 3 |  |

* * *

Reactions of CC#COC1OS1

| product | reaction energy (kJ/mol) | barrier (kJ/mol) | kind |
|---|---|---|---|
| CC(=C=O)SC=O | -302 ± 2 | 105 ± 2 |  |
| CC#COC(=O)S | -198 ± 2 | 189 ± 9 |  |

* * *

Reactions of C=C(C)OC(O)(F)S

| product | reaction energy (kJ/mol) | barrier (kJ/mol) | kind |
|---|---|---|---|
| CC(C)=O.OC(F)=S | -25 ± 2 | 103 ± 2 | loss of acetone |
| CC(C)=O.O=C(F)S | -61 ± 2 | 112 ± 2 | loss of acetone |
| C=C(C)OC(=O)S.F | -31 ± 2 | 127 ± 2 | loss of hydrogen fluoride |
| C=C(C)OC(O)=S.F | -6 ± 2 | 146 ± 2 | loss of hydrogen fluoride |
| C=C(C)OC(=O)F.S | -19 ± 2 | 164 ± 2 | loss of hydrogen sulfide |
| C=C(C)O.O=C(F)S | -14 ± 2 | 173 ± 2 |  |

* * *

Reactions of COC(=O)C([SiH3])OC

| product | reaction energy (kJ/mol) | barrier (kJ/mol) | kind |
|---|---|---|---|
| COC=C=O.CO[SiH3] | +112 ± 2 | 176 ± 3 |  |
| CO[SiH2]C(C=O)OC | -57 ± 2 | 278 ± 2 |  |